Loss of hydrogen sulfide, calculated reaction energy and barrier (gas phase, no zero-point energy; products apart; closed-shell steps only)

reaction energy, barrier in eV
CN(C)C1(S)CCCC1>>CN(C)C1=CCCC1.S  +0.72 ± 0.03  1.45 ± 0.03
C=NC[C@H](F)[C@@H](S)NC>>C=NCC(F)/C=N/C.S  +0.66 ± 0.03  1.88 ± 0.03
CP(Cl)CCCC(C)(O)S>>CC(=O)CCCP(C)Cl.S  +0.31 ± 0.03  1.96 ± 0.03
C[C@H](N)[C@@H](C)N(C)S>>C/N=C(\C)C(C)N.S  +0.06 ± 0.02  2.80 ± 0.09
C=C1CC[C@](C)(S)[C@H]1C>>C=C1CC=C(C)C1C.S  +0.82 ± 0.03  2.82 ± 0.03
CC(F)(S)C1(C)CC1>>C=C(F)C1(C)CC1.S  +0.99 ± 0.02  2.83 ± 0.02
C=C1CCCCC1S>>C=C1C=CCCC1.S  +0.72 ± 0.02  2.84 ± 0.09
CC(C)(CSS)O/C=N/C=N>>CC(C)(C=S)O/C=N/C=N.S  +1.04 ± 0.03  2.99 ± 0.03
CC[C@](C)(F)[C@@H](C)S>>C=CC(C)(F)CC.S  +0.97 ± 0.03  3.15 ± 0.03
C=C(CCCS)COC>>C=CCC(=C)COC.S  +0.90 ± 0.03  3.25 ± 0.03